Lowest calculated barriers found (electronic energies, gas phase; products apart; closed-shell steps only)

Reactions of Fc1ccc(C2CCO2)cc1
1. C=Cc1ccc(F)cc1.C=O; Ea = 54.6 ± 2.1 kcal/mol, energy change 9.4 ± 0.8 kcal/mol
2. C=C.O=Cc1ccc(F)cc1; Ea = 61.1 ± 0.8 kcal/mol, energy change 3.3 ± 0.8 kcal/mol

---

Reactions of c1cc(C2CCO2)ccn1
1. C=Cc1ccncc1.C=O; Ea = 55.9 ± 2.1 kcal/mol, energy change 9.4 ± 0.7 kcal/mol
2. C=C.O=Cc1ccncc1; Ea = 62.7 ± 0.7 kcal/mol, energy change 5.8 ± 0.7 kcal/mol
3. OC/C=C/c1ccncc1; Ea = 89.4 ± 0.7 kcal/mol, energy change -10.6 ± 0.7 kcal/mol

---

Reactions of N#CCC1CCO1
1. N#C/C=C/CCO; Ea = 58.5 ± 0.5 kcal/mol, energy change -8.8 ± 0.5 kcal/mol
2. C=C.N#CCC=O; Ea = 64.3 ± 0.5 kcal/mol, energy change 10.4 ± 0.5 kcal/mol
3. C=CCC#N.C=O; Ea = 68.0 ± 0.5 kcal/mol, energy change 12.6 ± 0.5 kcal/mol
4. C1=COC1.C=C=N; Ea = 73.4 ± 0.5 kcal/mol, energy change 57.1 ± 0.5 kcal/mol
5. N#CC/C=C/CO; Ea = 89.6 ± 0.5 kcal/mol, energy change -6.8 ± 0.5 kcal/mol
6. [C-]#[N+]C1CCOC1; Ea = 90.2 ± 0.5 kcal/mol, energy change 6.7 ± 0.5 kcal/mol
7. C=CC(O)CC#N; Ea = 90.2 ± 0.5 kcal/mol, energy change -8.8 ± 0.5 kcal/mol
8. N=C=CC1CCO1; Ea = 91.4 ± 0.5 kcal/mol, energy change 26.6 ± 0.5 kcal/mol

---

Reactions of NC1CCO1
1. C=CN.C=O; Ea = 43.5 ± 0.4 kcal/mol, energy change 14.4 ± 0.4 kcal/mol
2. C=C.NC=O; Ea = 54.0 ± 0.4 kcal/mol, energy change -5.8 ± 0.3 kcal/mol
3. N=CCCO; Ea = 57.0 ± 0.3 kcal/mol, energy change -9.6 ± 0.3 kcal/mol
4. C1=COC1.N; Ea = 76.0 ± 0.4 kcal/mol, energy change 28.7 ± 0.4 kcal/mol